Lowest calculated barriers found (gas phase, no zero-point energy; products apart; closed-shell steps only; from a machine-learned potential, ±0.5 kcal/mol)

reaction, barrier, reaction energy (kcal/mol)
CO[C@]1(C)C[C@H](O)CCO1 >> CC1=CC(O)CCO1.CO  69  21
CO[C@]1(C)C[C@H](O)CCO1 >> C=C(CC(O)CCO)OC  72  19
CO[C@]1(C)C[C@H](O)CCO1 >> C=C1CC(O)CCO1.CO  74  27
CO[C@]1(C)C[C@H](O)CCO1 >> COC1(C)CC=CCO1.O  77  17
CO[C@]1(C)C[C@H](O)CCO1 >> C=C[C@@H](O)C[C@](C)(O)OC  84  17
CO[C@]1(C)C[C@H](O)CCO1 >> CCOC(C)(CC=O)OC  94  16
CC1=CNC1(C)C >> CC(C)=C(C)C=N  32  -16
CN(CO)C(=S)SOC=C=O >> CN(CO)C(=S)SC(=O)C=O  8  -38
CN(CO)C(=S)SOC=C=O >> CN1C[O+]=[SH](OC=C=O)=C1[S-]  46  28
CN(CO)C(=S)SOC=C=O >> C=O.CNC(=S)SOC=C=O  57  14
CN(CO)C(=S)SOC=C=O >> CN1COC1(S)SOC=C=O  71  29